Loss of nitrogen, calculated reaction energy and barrier (gas phase, electronic energies; products apart, ions in contact; closed-shell steps only; machine-learned potential, ±0.5 kcal/mol)

(reaction energy, barrier; kcal/mol)
- CN(CO)[N+]#N → CN1C[OH+]1.N#N: 3, 20
- N=NC1(F)C=COC1 → FC1=CCOC1.N#N: -44, 23
- N=NC(=O)CCC1CO1 → N#N.O[C]CCC1CO1: 5, 29
- CC(C)CC#CN=N → C#CCC(C)C.N#N: -59, 63
- C=C(N=N)C(N)F → C=CC(N)F.N#N: -52, 63
- CN(CO)[N+]#N → C/[NH+]=C\O.N#N: -89, 70